Computed activation energies (electronic energies, gas phase)

BrC1=C[CH2:1][O:2][C@H:3]2SC[C@@H:4]12 → Br/C(C=[CH2:1])=[CH:4]\CS[CH:3]=[O:2] (rearrangement): broken C1-O2, C3-C4; activation energy 211 ± 3 kJ/mol

BrC1=CCO[C@H:1]2[S:2][CH2:3][C@@H:4]12 → BrC1=CCO[CH:1]=[CH:4]1.[S:2]=[CH2:3] (retro-[2+2] cycloaddition): broken C1-S2, C3-C4; activation energy 240 ± 3 kJ/mol

Br[C:1]1=C[CH2:2][O:3][C@@H:4]2[C@H]1C[S:5]2 → Br[C@:1]1(C=[CH2:2])[C@@H]([CH:4]=[O:3])C[S:5]1 (rearrangement): broken C2-O3, C4-S5; formed C1-S5; activation energy 269 ± 3 kJ/mol

BrC1=CCO[C@H:1]2[S:2][CH2:3][C@@H:4]12 → Br/C(=C/CO[CH:1]=[S:2])[CH:4]=[CH2:3] (rearrangement): broken C1-C4, S2-C3; activation energy 292 ± 3 kJ/mol

C1=[C:2]([Br:1])[C@@H:4]2CS[C@@H:3]2OC1 → C1=[C:2]2[C@@H:3](OC1)SC[C@H:4]2[Br:1] (rearrangement): broken Br1-C2, C3-C4; formed Br1-C4, C2-C3; activation energy 319 ± 3 kJ/mol


C=NC(C)C(/N=[C:2](/C)C[SH:3])=[CH2:1] → C=N[C@@H](C)/C(=N/[C@@:2]1(C)C[S:3]1)[CH3:1] (rearrangement): broken S3-H4; formed C1-H4, C2-S3; activation energy 145 ± 3 kJ/mol

C=NC(C)C(/N=C(/C)[CH2:2]S)=[CH2:1] → C=NC(C)/C(=N/C(C)=[CH:2]/S)[CH3:1] ([1,5] hydrogen shift): broken C2-H3; formed C1-H3; activation energy 178 ± 3 kJ/mol

C=NC(C)C(/N=C(/C)[CH2:2][SH:3])=[CH2:1] → C=NC(C)/C(=N\C(C)=[CH2:2])[CH2:1][SH:3] ([1,5] shift of a group): broken C2-S3; formed C1-S3; activation energy 295 ± 9 kJ/mol

C=NC(C)[C:1](/N=C(/C)C[SH:3])=[CH2:2] → C=N[C@@H](C)[C@@H:1]1N=C(C)C[S:3][CH2:2]1 (rearrangement): broken S3-H4; formed C1-H4, C2-S3; activation energy 302 ± 3 kJ/mol


CC(C)N(C)[C:1]12[CH2:2][N:3]1N=C[O:4]2 → CC(C)N(C)[C:1](=[CH2:2])/[N:3]=N\C=[O:4] (rearrangement): broken C1-O4, C2-N3; activation energy 143 ± 3 kJ/mol

CC(C)N(C)C12CN1[N:1]=[CH:2]O2 → CC(C)N(C)C12CN1[NH:1][C:2]O2 ([1,2] hydrogen shift): broken C2-H3; formed N1-H3; activation energy 293 ± 3 kJ/mol

CC(N(C)C12OC=N[N:3]1[CH2:2]2)[CH3:1] → C[C@H]1N(C)[C@]2(OC=N[NH:3]2)[CH2:2][CH2:1]1 (rearrangement): broken C1-H4, C2-N3; formed C1-C2, N3-H4; activation energy 315 ± 9 kJ/mol

CC(C)N(C)[C:1]12OC=N[N:3]1[CH2:2]2 → CC(C)N(C)[CH:1]1OC=N[N:3]=[CH:2]1 (rearrangement): broken C1-N3, C2-H4; formed C1-H4; activation energy 417 ± 3 kJ/mol